Computed reactions, easiest found (gas phase, electronic energies; reactants and products apart; ±0.6 kcal/mol)

reaction, barrier, reaction energy (kcal/mol)
CN=[N+]=[N-].COP(=O)(O)O -> COP1(O)(O)ON=NN1C | 36.2 | 24.1
CN=[N+]=[N-].COP(=O)(O)O -> C/N=[N+]1/COP(O)(O)(O)[N-]1 | 80.0 | 9.3
C=C1[C@H](N)NC[C@]1(C)Cl -> C=C1C(C)=CNC1N.Cl | 44.3 | 10.1
C=C1[C@H](N)NC[C@]1(C)Cl -> C=C1CNC(N)C1=C.Cl | 50.3 | 19.9
C=C1[C@H](N)NC[C@]1(C)Cl -> C=C1C=NCC1(C)Cl.N | 54.5 | 8.1
C=C1[C@H](N)NC[C@]1(C)Cl -> C=C(C=N)C(C)(Cl)CN | 59.0 | 10.2
C=C1[C@H](N)NC[C@]1(C)Cl -> C=NC(N)/C(C)=C(/C)Cl | 79.9 | 16.0
C=C1[C@H](N)NC[C@]1(C)Cl -> C[C@@]12N[C@@H]1NC[C@]2(C)Cl | 82.7 | 9.5
C=C1[C@H](N)NC[C@]1(C)Cl -> C=CC(C)(Cl)CNC=N | 88.4 | 2.8
C=C1[C@H](N)NC[C@]1(C)Cl -> C=N[C@@H](N)C(=C)[C@@H](C)Cl | 112.6 | 17.1